Easiest reactions found, calculated (electronic energies, gas phase; relative to separate molecules; products apart, ions in contact; closed-shell steps only; machine-learned potential)

Start: C[C@H]1CCO[C@@]1(C)C(N)=C=S
- C[C@H]1CCO[C@@]1(C)C(=N)C=S: ΔE -5.7 ± 0.8 kcal/mol; barrier 59.6 ± 2.1 kcal/mol  ([1,3] hydrogen shift)
- C=C(C(N)=C=S)C(C)CCO: ΔE 11.6 ± 0.8 kcal/mol; barrier 63.0 ± 0.8 kcal/mol
- C[C@H]1CCNC(=C=S)[C@]1(C)O: ΔE -4.2 ± 0.8 kcal/mol; barrier 73.6 ± 0.8 kcal/mol
- C=O.CC1=C(N)C(=S)CC1C: ΔE -7.9 ± 0.8 kcal/mol; barrier 76.4 ± 0.8 kcal/mol  (loss of formaldehyde)
- C[C@@]12OCC[C@@H]1CC([S-])=C2[NH3+]: ΔE -11.0 ± 0.8 kcal/mol; barrier 79.4 ± 0.8 kcal/mol

Start: C=N/C=[O+]\[BH2-]CN(C)CF
- C/N=C\OBCN(C)CF: ΔE -42.3 ± 0.7 kcal/mol; barrier 2.9 ± 0.7 kcal/mol  ([1,5] hydrogen shift)

Start: FP1C2CN21.O=C1NSCO1
- O=C1OCSN1P(F)N1CC1: ΔE -40.1 ± 0.8 kcal/mol; barrier 37.4 ± 0.9 kcal/mol
- O=C1OCSNP(F)N2CC12: ΔE -37.8 ± 0.8 kcal/mol; barrier 38.0 ± 0.8 kcal/mol

Start: CN/C(=C\C[SiH3])C(C)(C)C
- C=C/C(=N\C)C(C)(C)C.[SiH4]: ΔE 26.3 ± 0.7 kcal/mol; barrier 70.1 ± 0.7 kcal/mol

Start: C[C@H](CCl)[C@@](C)(N)F
- C=C(N)C(C)CCl.F: ΔE 19.8 ± 0.6 kcal/mol; barrier 41.8 ± 0.6 kcal/mol  (loss of hydrogen fluoride)
- CC(=N)C(C)CCl.F: ΔE 15.3 ± 0.6 kcal/mol; barrier 43.3 ± 0.6 kcal/mol  (loss of hydrogen fluoride)
- C=C(C)C(C)(N)F.Cl: ΔE 17.9 ± 0.6 kcal/mol; barrier 65.6 ± 0.6 kcal/mol  (loss of hydrogen chloride)
- C=C(F)C(C)CCl.N: ΔE 25.3 ± 0.6 kcal/mol; barrier 79.0 ± 0.6 kcal/mol  (loss of ammonia)
- C[C@H](Cl)C[C@@](C)(N)F: ΔE -0.8 ± 0.6 kcal/mol; barrier 81.9 ± 0.6 kcal/mol

Start: C=CC[SiH3].NCC=C=S
- NC[C@H]1C(=S)C[C@@H]1C[SiH3]: ΔE -27.8 ± 0.6 kcal/mol; barrier 20.8 ± 0.6 kcal/mol  ([2+2] cycloaddition)
- C=CC[SiH2]S/C=C/CN: ΔE -46.1 ± 0.6 kcal/mol; barrier 24.4 ± 0.6 kcal/mol  (addition)
- NC/C=C(/S)C/C=C\[SiH3]: ΔE -23.8 ± 0.6 kcal/mol; barrier 30.6 ± 2.1 kcal/mol  (addition)
- NCC(C=S)C/C=C/[SiH3]: ΔE -24.3 ± 0.6 kcal/mol; barrier 42.3 ± 0.6 kcal/mol  (addition)

Start: C=NC(CCC)C(C)C
- C=CC.CCC/C=N/C: ΔE 22.7 ± 0.6 kcal/mol; barrier 57.7 ± 0.6 kcal/mol  (loss of propene)
- CC(C)C1CCCN1C: ΔE -7.6 ± 0.6 kcal/mol; barrier 77.5 ± 2.1 kcal/mol

Start: CB1O[C@H](N)[C@]12C[C@@H]2C
- CB(O)[C@]1(C=N)C[C@@H]1C: ΔE -15.4 ± 0.6 kcal/mol; barrier 25.5 ± 0.6 kcal/mol
- CB(N)[C@]1(C=O)C[C@@H]1C: ΔE -11.8 ± 0.6 kcal/mol; barrier 42.5 ± 0.6 kcal/mol
- C/C=C(/C)B(C)OC=N: ΔE -8.4 ± 0.6 kcal/mol; barrier 75.8 ± 0.6 kcal/mol
- CB1C[C@H]2C[C@@H]2[C@@H](N)O1: ΔE 14.2 ± 0.6 kcal/mol; barrier 111.8 ± 0.6 kcal/mol

Start: C=C1C2ON2N1ON(Cl)OC
- CON=O.N#[N+]/C(=C\[O-])CCl: ΔE -124.0 ± 0.8 kcal/mol; barrier 13.1 ± 0.8 kcal/mol
- CO[N+](=O)CC1=NN2OC12.[Cl-]: ΔE -28.0 ± 0.8 kcal/mol; barrier 20.6 ± 0.8 kcal/mol  (loss of chloride)
- CO[N+]([O-])(Cl)CC1=NN2OC12: ΔE -28.2 ± 0.8 kcal/mol; barrier 20.7 ± 0.8 kcal/mol  ([2,3] sigmatropic shift)
- CON=O.ClCC1=NN2OC12: ΔE -52.2 ± 0.8 kcal/mol; barrier 26.8 ± 0.8 kcal/mol

Start: C=C(N)C1(S)CSCN1C
- C=C(N)C1([S-])CSC[NH+]1C: ΔE 12.5 ± 0.7 kcal/mol; barrier 28.1 ± 0.7 kcal/mol  ([1,3] hydrogen shift)
- C=C(N)C(=S)N(C)CSC: ΔE -0.8 ± 0.7 kcal/mol; barrier 72.0 ± 0.7 kcal/mol
- [CH-]=C([NH3+])C1(S)CSCN1C: ΔE 69.1 ± 0.7 kcal/mol; barrier 76.1 ± 0.7 kcal/mol  ([1,3] hydrogen shift)
- C[C@]1(N)CN2CSC[C@]21S: ΔE -0.1 ± 0.7 kcal/mol; barrier 82.0 ± 0.7 kcal/mol

Start: FC1S/C1=C1/NS1
- N=C1S[C@]12S[C@@H]2F: ΔE -25.2 ± 0.5 kcal/mol; barrier 19.3 ± 2.1 kcal/mol  ([1,3] shift of a group)
- FC1S/C1=C1N=[SH]/1: ΔE 27.2 ± 0.5 kcal/mol; barrier 52.9 ± 0.5 kcal/mol  ([1,2] hydrogen shift)
- C1=C(C2=NS2)S1.F: ΔE 27.4 ± 0.5 kcal/mol; barrier 59.5 ± 0.5 kcal/mol  (loss of hydrogen fluoride)

Start: C[C@H]1C=CN=CC(C)(C)[C@@H]1Br
- CC1=CC=NCC(C)(C)C1Br: ΔE -3.7 ± 0.8 kcal/mol; barrier 31.6 ± 0.8 kcal/mol  ([1,5] hydrogen shift)
- C[C@H]1CC=N[C@@H]2C[C@]2(C)[C@@H]1Br: ΔE 7.2 ± 0.8 kcal/mol; barrier 56.7 ± 0.8 kcal/mol
- CC1(C)[C@H]2N=CC[C@@](C)(Br)[C@H]21: ΔE 0.1 ± 0.8 kcal/mol; barrier 56.8 ± 0.8 kcal/mol
- C[C@@H]1N=CC=C[C@@H](Br)C1(C)C: ΔE -1.2 ± 0.8 kcal/mol; barrier 58.1 ± 0.8 kcal/mol  ([1,5] shift of a group)
- CC1=CN=C[C@@H](C)[C@H](C)[C@H]1Br: ΔE -2.4 ± 0.8 kcal/mol; barrier 63.7 ± 0.8 kcal/mol  ([1,5] shift of a group)
- CC1=C[C@@H]2N[C@@H]2C(C)(C)[C@@H]1Br: ΔE 2.2 ± 0.8 kcal/mol; barrier 66.7 ± 0.8 kcal/mol
- C[C@H]1CC=N[C@@H]2C(C)(C)[C@]12Br: ΔE 5.5 ± 0.8 kcal/mol; barrier 78.5 ± 0.8 kcal/mol